Computed reactant, transition state and product (electronic energies, gas phase; from a machine-learned potential, ±0.6 kcal/mol)

C=CCC1=CCN1 → C=CCC(=N)C=C (ring opening)

16
reactant, positions in Å
C 0.703 -0.922 -1.983
C 1.534 -0.970 -0.944
C 1.241 -0.453 0.439
C -0.101 0.158 0.618
C -1.232 -0.121 1.291
C -1.845 1.160 0.782
N -0.593 1.339 -0.028
H 0.997 -1.325 -2.942
H -0.274 -0.469 -1.902
H 2.516 -1.413 -1.069
H 2.007 0.282 0.708
H 1.341 -1.267 1.159
H -1.595 -0.962 1.858
H -1.981 1.943 1.528
H -2.734 1.077 0.158
H -0.075 2.189 0.170

16
transition state, 29.8 kcal/mol above the reactant
C 0.875 -0.970 -1.977
C 1.597 -0.951 -0.858
C 1.169 -0.348 0.456
C -0.206 0.233 0.464
C -1.356 -0.137 1.128
C -2.091 1.082 1.067
N -0.565 1.351 -0.231
H 1.265 -1.436 -2.871
H -0.105 -0.519 -2.027
H 2.580 -1.407 -0.854
H 1.880 0.440 0.730
H 1.245 -1.106 1.237
H -1.709 -1.109 1.431
H -1.700 1.958 1.561
H -3.158 1.118 0.862
H 0.191 2.048 -0.278

16
product, -18.4 kcal/mol relative to the reactant
C 0.578 -1.088 -1.748
C 1.350 -1.112 -0.662
C 1.284 -0.124 0.472
C 0.055 0.748 0.439
C -1.217 0.076 0.790
C -2.389 0.711 0.853
N 0.054 1.987 0.127
H 0.698 -1.826 -2.526
H -0.188 -0.335 -1.886
H 2.104 -1.883 -0.568
H 2.178 0.502 0.460
H 1.302 -0.675 1.417
H -1.158 -0.984 1.004
H -2.448 1.767 0.633
H -3.294 0.184 1.119
H 1.000 2.296 -0.088

Bond lengths, start to saddle to product (Å; atoms in order): C6-N7 1.50, 2.02, 2.85


CC(COS)OON → CC(O)COS[NH2+][O-]

17
reactant, positions in Å
C 0.107 1.454 -1.371
C 0.249 0.453 -0.244
C 1.391 -0.511 -0.489
O 1.619 -1.334 0.655
S 1.057 -2.883 0.551
O -0.913 -0.358 -0.113
O -1.965 0.509 0.500
N -2.042 0.236 1.841
H 0.990 2.091 -1.431
H -0.762 2.083 -1.201
H -0.019 0.934 -2.320
H 0.432 0.961 0.709
H 1.188 -1.128 -1.367
H 2.304 0.063 -0.654
H -0.258 -2.633 0.670
H -2.256 -0.750 1.949
H -1.139 0.426 2.267

17
transition state, 16.1 kcal/mol above the reactant
C -0.186 1.263 -1.862
C -0.046 0.637 -0.486
C 1.298 -0.070 -0.346
O 1.366 -0.890 0.822
S 0.461 -2.323 0.611
O -1.131 -0.252 -0.278
O -1.490 0.094 1.647
N -0.995 -0.739 2.427
H 0.633 1.961 -2.047
H -1.127 1.803 -1.931
H -0.168 0.493 -2.632
H -0.117 1.416 0.279
H 1.500 -0.689 -1.224
H 2.090 0.672 -0.240
H -0.621 -1.438 0.029
H -1.502 -1.598 2.619
H 0.016 -0.728 2.562

17
product, -35.4 kcal/mol relative to the reactant
C 0.005 1.604 -1.826
C -0.090 0.705 -0.607
C 1.166 -0.139 -0.529
O 1.391 -0.781 0.763
S 0.592 -2.140 1.090
O -1.236 -0.096 -0.743
O -1.650 -0.698 1.802
N -0.669 -1.479 2.254
H 0.858 2.278 -1.763
H -0.906 2.192 -1.910
H 0.100 0.999 -2.729
H -0.154 1.315 0.302
H 1.138 -0.907 -1.301
H 2.058 0.474 -0.644
H -1.507 -0.373 0.157
H -1.022 -2.343 2.685
H -0.093 -0.996 2.952

Changing bonds at start, saddle and product (Å; atoms numbered as listed): S5-H15 1.34, 1.51, 2.90; O6-O7 1.49, 1.99, 2.65; S5-N8 4.58, 2.82, 1.84; O6-H15 2.49, 1.33, 0.98


CCC(C)(/C=N/C)OC → C=C(/C=N/C)CC.CO (loss of methanol)

24
reactant, positions in Å
C -1.677 0.739 1.917
C -0.492 0.020 1.283
C -0.418 0.163 -0.241
C -1.648 -0.405 -0.926
C 0.823 -0.547 -0.742
N 0.878 -1.810 -0.816
C 2.105 -2.397 -1.317
O -0.373 1.531 -0.660
C 0.575 2.360 -0.023
H -2.614 0.216 1.733
H -1.544 0.815 2.994
H -1.778 1.747 1.515
H 0.441 0.389 1.717
H -0.522 -1.049 1.498
H -2.537 0.129 -0.600
H -1.741 -1.465 -0.701
H -1.547 -0.283 -2.003
H 1.669 0.085 -1.037
H 2.888 -1.656 -1.509
H 2.469 -3.127 -0.596
H 1.886 -2.931 -2.240
H 0.293 2.594 1.007
H 1.578 1.926 -0.015
H 0.602 3.282 -0.597

24
transition state, 65.4 kcal/mol above the reactant
C -1.767 0.547 2.296
C -0.548 -0.217 1.806
C -0.515 -0.506 0.338
C -1.672 -0.671 -0.447
C 0.808 -0.826 -0.226
N 0.936 -1.513 -1.286
C 2.284 -1.745 -1.759
O -0.466 1.450 -0.421
C 0.467 2.272 -1.067
H -2.685 -0.018 2.147
H -1.674 0.748 3.363
H -1.849 1.491 1.764
H 0.363 0.316 2.076
H -0.495 -1.194 2.301
H -1.407 0.543 -0.803
H -2.625 -0.726 0.056
H -1.553 -1.263 -1.347
H 1.671 -0.432 0.322
H 3.051 -1.292 -1.124
H 2.455 -2.819 -1.821
H 2.373 -1.346 -2.769
H 0.946 2.959 -0.362
H 1.248 1.687 -1.569
H -0.033 2.876 -1.830

24
product, 10.7 kcal/mol relative to the reactant
C -2.063 0.071 2.482
C -0.685 -0.280 1.953
C -0.639 -0.703 0.510
C -1.707 -0.785 -0.292
C 0.715 -1.025 0.003
N 0.970 -1.192 -1.230
C 2.340 -1.508 -1.578
O 0.033 2.226 -0.502
C 0.639 2.368 -1.775
H -2.748 -0.772 2.396
H -2.007 0.354 3.531
H -2.492 0.910 1.933
H -0.015 0.576 2.073
H -0.248 -1.083 2.555
H -0.501 1.427 -0.523
H -2.699 -0.545 0.060
H -1.587 -1.102 -1.319
H 1.505 -1.096 0.760
H 3.014 -1.505 -0.715
H 2.368 -2.490 -2.049
H 2.697 -0.788 -2.313
H 1.301 3.227 -1.719
H 1.222 1.486 -2.044
H -0.100 2.552 -2.558

Changing bonds at start, saddle and product (Å; atoms numbered as listed): C3-O8 1.43, 2.10, 3.17; C4-H15 1.09, 1.29, 2.53; O8-H15 2.58, 1.36, 0.96